Lowest calculated barriers found (gas phase, no zero-point energy; reactants and products apart; machine-learned potential)

O=C=CBr.S
- O=C(S)CBr: energy change -34.4 ± 0.3 kcal/mol; barrier 30.1 ± 0.4 kcal/mol  (addition)
- O/C(S)=C/Br: energy change -16.7 ± 0.3 kcal/mol; barrier 33.1 ± 0.4 kcal/mol  (addition)


O=C=CC1CCC1.S
- O=C(S)CC1CCC1: energy change -30.9 ± 0.6 kcal/mol; barrier 34.3 ± 0.6 kcal/mol  (addition)
- O/C(S)=C/C1CCC1: energy change -13.2 ± 0.6 kcal/mol; barrier 38.2 ± 0.6 kcal/mol  (addition)
- SCC1CCC1.[C-]#[O+]: energy change -19.6 ± 0.6 kcal/mol; barrier 44.3 ± 0.6 kcal/mol
- O=CC(S)C1CCC1: energy change -20.5 ± 0.6 kcal/mol; barrier 47.0 ± 2.1 kcal/mol  (addition)


CP(C)C=C=O.S
- CP(C)CC(=O)S: energy change -25.2 ± 0.5 kcal/mol; barrier 35.1 ± 0.5 kcal/mol  (addition)
- CP(C)/C=C(\O)S: energy change -11.4 ± 0.5 kcal/mol; barrier 41.0 ± 0.5 kcal/mol  (addition)
- CP(C)/C=C(/O)S: energy change -9.7 ± 0.5 kcal/mol; barrier 45.2 ± 0.5 kcal/mol  (addition)
- CP(C)C(S)C=O: energy change -13.9 ± 0.5 kcal/mol; barrier 49.2 ± 2.1 kcal/mol  (addition)


C#CCC=C=O.S
- C#CCCC(=O)S: energy change -32.9 ± 0.5 kcal/mol; barrier 34.2 ± 0.5 kcal/mol  (addition)
- C#CC/C=C(/O)S: energy change -13.8 ± 0.5 kcal/mol; barrier 36.8 ± 0.5 kcal/mol  (addition)
- C#CCC(S)[C]O: energy change 26.5 ± 0.5 kcal/mol; barrier 47.6 ± 0.6 kcal/mol  (addition)
- C=C(S)CC=C=O: energy change -36.0 ± 0.5 kcal/mol; barrier 49.9 ± 0.6 kcal/mol  (addition)
- O=C1C=C(S)CC1: energy change -65.9 ± 0.5 kcal/mol; barrier 55.2 ± 0.5 kcal/mol
- O=C=CC/C=C/S: energy change -33.9 ± 0.5 kcal/mol; barrier 56.7 ± 0.6 kcal/mol  (addition)


NCC=C=O.S
- NCCC(=O)S: energy change -32.3 ± 0.4 kcal/mol; barrier 33.4 ± 0.4 kcal/mol  (addition)
- NC/C=C(\O)S: energy change -18.6 ± 0.4 kcal/mol; barrier 41.3 ± 0.4 kcal/mol  (addition)
- NCC(S)[C]O: energy change 25.8 ± 0.4 kcal/mol; barrier 47.0 ± 0.5 kcal/mol  (addition)
- NCC(S)C=O: energy change -21.9 ± 0.4 kcal/mol; barrier 51.0 ± 2.0 kcal/mol  (addition)


CSC=C=O.S
- CSCC(=O)S: energy change -30.1 ± 0.4 kcal/mol; barrier 34.2 ± 0.5 kcal/mol  (addition)
- CSCS.[C-]#[O+]: energy change -18.6 ± 0.4 kcal/mol; barrier 49.0 ± 0.5 kcal/mol


O=C=CC1CC1.S
- O=C(S)CC1CC1: energy change -30.7 ± 0.5 kcal/mol; barrier 35.9 ± 0.5 kcal/mol  (addition)
- O/C(S)=C\C1CC1: energy change -14.9 ± 0.5 kcal/mol; barrier 37.6 ± 0.5 kcal/mol  (addition)


BO.C=C(C)C=C=O
- CC(C=C=O)CBO: energy change -28.3 ± 0.6 kcal/mol; barrier 14.3 ± 0.6 kcal/mol  (addition)
- C=C(C)C(BO)C=O: energy change -30.0 ± 0.6 kcal/mol; barrier 18.1 ± 0.6 kcal/mol  (addition)
- BOC(=O)C=C(C)C: energy change -27.4 ± 0.6 kcal/mol; barrier 28.1 ± 0.6 kcal/mol  (addition)
- BOC(C)(C)C=C=O: energy change -12.7 ± 0.6 kcal/mol; barrier 42.1 ± 0.6 kcal/mol  (addition)


BO.O=C=CCO
- BC(CO)C(=O)O: energy change -4.7 ± 0.5 kcal/mol; barrier 12.2 ± 0.5 kcal/mol
- O=CC(BO)CO: energy change -32.3 ± 0.5 kcal/mol; barrier 15.2 ± 0.5 kcal/mol  (addition)
- O=C=CCOBO.[H][H]: energy change -27.3 ± 0.5 kcal/mol; barrier 22.3 ± 0.5 kcal/mol
- O=C=C(BO)CO.[H][H]: energy change -12.0 ± 0.5 kcal/mol; barrier 32.0 ± 0.5 kcal/mol
- BOC(=O)CCO: energy change -29.7 ± 0.5 kcal/mol; barrier 36.1 ± 0.5 kcal/mol  (addition)


BO.COC=C=O
- COC(BO)C=O: energy change -45.3 ± 0.5 kcal/mol; barrier 6.8 ± 0.5 kcal/mol  (addition)
- CO/C=C/OBO: energy change -64.4 ± 0.5 kcal/mol; barrier 12.0 ± 0.5 kcal/mol  (addition)
- CO/C=C\OBO: energy change -65.5 ± 0.5 kcal/mol; barrier 12.8 ± 0.5 kcal/mol  (addition)
- BO/C(O)=C/OC: energy change -19.5 ± 0.5 kcal/mol; barrier 19.2 ± 0.5 kcal/mol
- BO/C(O)=C\OC: energy change -17.5 ± 0.5 kcal/mol; barrier 34.8 ± 0.5 kcal/mol  (addition)


BO.O=C=CF
- BC(F)C(=O)O: energy change -15.0 ± 0.4 kcal/mol; barrier 3.9 ± 0.4 kcal/mol
- O=CC(F)BO: energy change -47.2 ± 0.4 kcal/mol; barrier 8.3 ± 0.4 kcal/mol  (addition)
- OBCF.[C-]#[O+]: energy change -48.2 ± 0.4 kcal/mol; barrier 17.6 ± 0.4 kcal/mol
- BO/C(O)=C\F: energy change -18.8 ± 0.4 kcal/mol; barrier 20.4 ± 0.5 kcal/mol
- BO/C(O)=C/F: energy change -20.4 ± 0.4 kcal/mol; barrier 33.6 ± 0.4 kcal/mol  (addition)
- BOC(=O)CF: energy change -41.6 ± 0.4 kcal/mol; barrier 33.9 ± 0.4 kcal/mol  (addition)


BO.N#Cc1ccc(C=C=O)cc1
- N#Cc1ccc(/C=C\OBO)cc1: energy change -55.3 ± 0.9 kcal/mol; barrier 17.0 ± 0.9 kcal/mol  (addition)
- N#CC1=CC(BO)C(C=C=O)=CC1: energy change -1.2 ± 0.9 kcal/mol; barrier 43.5 ± 0.9 kcal/mol  (addition)
- N#C[C@]1(BO)C=C[C@H](C=C=O)C=C1: energy change 7.5 ± 0.9 kcal/mol; barrier 46.7 ± 0.9 kcal/mol  (addition)
- BO[C@@H]1C=C(C#N)C=C[C@H]1C=C=O: energy change 25.4 ± 0.9 kcal/mol; barrier 76.6 ± 0.9 kcal/mol  (addition)